Retro-[4+2] cycloaddition: 6 computed examples (electronic energies, gas phase; products apart; closed-shell steps only)

barrier, reaction energy in kJ/mol
- CC1=C=NC(=O)SC1C → C/C=C(/C)C#N.O=C=S: 68 ± 3, -168 ± 3
- CC1=C=NC(=O)SC1C → CC#CN=C=O.CC=S: 140 ± 3, 86 ± 3
- ClC1=NCCSO1 → C=NC(=O)Cl.C=S: 148 ± 2, 68 ± 2
- CC1(C)S[C@H]2C=C[C@H]21 → C1=CC=C1.CC(C)=S: 262 ± 3, 256 ± 2
- O=C(F)C1=NOCCO1 → C=C.O=NC(=O)C(=O)F: 268 ± 9, 195 ± 9
- C=C1CCC(Cl)=C=C1C → C=C(Cl)C#CC.C=C=C: 274 ± 3, 144 ± 3